Isomers, calculated energies in kJ/mol (gas phase, no zero-point energy; best shapes found; machine-learned potential, ±2 kJ/mol)

isomer,energy
S=C1CN=C(Cl)S1,0
S=C1CSC(Cl)=N1,2
C=C1N=C(Cl)SS1,18
S=C(Cl)/N=C1/CS1,118
S=C(Cl)N1CC1=S,167